Loss of ethane, calculated reaction energy and barrier (gas phase, no zero-point energy; products apart; closed-shell steps only)

(reaction energy, barrier; kcal/mol)
- C=CP(O)CC → C=CP=O.CC: 18.4 ± 0.4, 69.8 ± 0.4
- CCC(O)(CC)CO → CC.CCC(=O)CO: 8.7 ± 0.3, 84.6 ± 0.3
- C=NC/N=C(/C)CCC → C=N/C=N/C(=C)C.CC: 17.4 ± 0.6, 79.8 ± 0.6
- CCCC(O)(CC)CNO → CC.CCCC(=O)CNO: 10.3 ± 0.7, 90.6 ± 0.7
- C=C(Br)[Si](C)(O)CC → C=C(Br)[Si](C)=O.CC: 41.1 ± 0.6, 69.0 ± 0.6
- CC[C@@H](N)[C@@](C)(F)C(C)(C)Cl → CC.CC(C)(Cl)C(C)(F)C=N: 15.0 ± 0.8, 105.6 ± 0.8